Computed reactions and barriers (electronic energies, gas phase; products apart)

C[C@H]1C/C(=[C:1](/C)F)[O:4][C@H:2]1[OH:3]>>C[C@@H](CC([C@@H:1](C)F)=[O:4])[CH:2]=[O:3]
broken C2-O4, O3-H5; formed C1-H5
barrier 184 ± 3 kJ/mol, ΔE = -19 ± 3 kJ/mol

C/C(F)=C1/C[C@@H](C)[C@@H:1]([OH:2])[O:3]1>>C/C(F)=C(/CC(C)[CH:1]=[O:2])[OH:3]
broken C1-O3, O2-H4; formed O3-H4
barrier 190 ± 3 kJ/mol, ΔE = 20 ± 3 kJ/mol

C[C@@H]1C/C(=[C:2](/[CH3:1])[F:3])O[C@@H]1O>>C[C@@H]1CC(=[C:2]=[CH2:1])O[C@@H]1O.[FH:3]
broken C1-H4, C2-F3; formed F3-H4
barrier 310 ± 3 kJ/mol, ΔE = 121 ± 3 kJ/mol

C[C@@H]1C/C(=[C:1](/C)F)[O:3][C@@H:2]1O>>C[C@@H]1CC(=[O:3])[C@@:1](C)(F)[C@@H:2]1O
broken C2-O3; formed C1-C2
barrier 316 ± 9 kJ/mol, ΔE = -48 ± 3 kJ/mol

C/C(F)=C1/C[C@H:1](C)[C@H:2]([OH:3])O1>>C/C(F)=C(/C[CH2:1]C)O[CH:2]=[O:3]
broken C1-C2, O3-H4; formed C1-H4
barrier 366 ± 3 kJ/mol, ΔE = 3 ± 3 kJ/mol

C/C(F)=[C:1]1/C[C@@H](C)[C@@H:2](O)[O:3]1>>C/C(F)=[CH:1]/CC(C)[C:2](O)=[O:3]
broken C1-O3, C2-H4; formed C1-H4
barrier 413 ± 3 kJ/mol, ΔE = -72 ± 3 kJ/mol


C=CC1=C(F)[PH:1][CH2:2][NH:3][O:4]1>>C=CC(C(F)=[PH:1])=[O:4].[CH2:2]=[NH:3]
broken P1-C2, N3-O4
barrier 80 ± 3 kJ/mol, ΔE = -33 ± 3 kJ/mol

F[C:2]1=C(C=[CH2:1])ONCP1>>F[C:2]12PCNOC1=C[CH2:1]2
formed C1-C2
barrier 213 ± 3 kJ/mol, ΔE = 43 ± 3 kJ/mol

C=C[C:1]1=C(F)[PH:2][CH2:3][NH:4]O1>>C=C[CH:1](O[N:4]=[CH2:3])C(F)=[PH:2]
broken P2-C3, N4-H5; formed C1-H5
barrier 266 ± 3 kJ/mol, ΔE = 56 ± 3 kJ/mol